Easiest reactions found, calculated (electronic energies, gas phase; reactants and products apart; closed-shell steps only)

reactant: C[C@H]1[C@@H](Br)N1O
product: CC(Br)/C=N/O
barrier: 1.49 ± 0.09 eV
reaction energy: -1.03 ± 0.02 eV

reactant: C[C@H]1[C@@H](Br)N1O
product: C=CC(Br)NO
barrier: 2.19 ± 0.02 eV
reaction energy: -0.44 ± 0.02 eV

reactant: C[C@H]1[C@@H](Br)N1O
product: CC(O)/N=C/Br
barrier: 2.39 ± 0.09 eV
reaction energy: -2.00 ± 0.02 eV

reactant: C[C@H]1[C@@H](Br)N1O
product: CC1=NC1Br.O
barrier: 2.77 ± 0.02 eV
reaction energy: -0.77 ± 0.02 eV

* * *

reactant: F.O=S=O
product: O=S(O)F
barrier: 1.31 ± 0.01 eV
reaction energy: 0.00 ± 0.01 eV

* * *

reactant: C=CC(C)(OC)N(N)CO
product: C=CC(C)(NN)OC.C=O
barrier: 1.80 ± 0.03 eV
reaction energy: 0.69 ± 0.03 eV

reactant: C=CC(C)(OC)N(N)CO
product: C/C=C(\C)N(N)CO.C=O
barrier: 2.24 ± 0.03 eV
reaction energy: 0.31 ± 0.03 eV

reactant: C=CC(C)(OC)N(N)CO
product: CO[C@]1(C)[C@H](C)OCN1N
barrier: 2.50 ± 0.03 eV
reaction energy: -0.55 ± 0.03 eV

reactant: C=CC(C)(OC)N(N)CO
product: C=[C-]C(C)(OC)[NH+](N)CO
barrier: 3.19 ± 0.03 eV
reaction energy: 2.70 ± 0.03 eV

reactant: C=CC(C)(OC)N(N)CO
product: CO[C@]1(C)[C@H](C)[C@H](O)N1N
barrier: 4.03 ± 0.04 eV
reaction energy: -0.46 ± 0.03 eV

reactant: C=CC(C)(OC)N(N)CO
product: CO[C@]1(C)[C@@H](C)NN1CO
barrier: 4.03 ± 0.03 eV
reaction energy: -0.04 ± 0.03 eV

* * *

reactant: C=C1CSCC=C1O
product: C[C@]12CSC[C@H]1C2=O
barrier: 2.33 ± 0.03 eV
reaction energy: 0.62 ± 0.02 eV

reactant: C=C1CSCC=C1O
product: C=C1CSCCC1=O
barrier: 2.53 ± 0.03 eV
reaction energy: -0.31 ± 0.02 eV

reactant: C=C1CSCC=C1O
product: C=CC1(O)SCC1=C
barrier: 2.56 ± 0.09 eV
reaction energy: 0.89 ± 0.02 eV

reactant: C=C1CSCC=C1O
product: CC1=C(O)C=CSC1
barrier: 2.63 ± 0.02 eV
reaction energy: -0.13 ± 0.02 eV

reactant: C=C1CSCC=C1O
product: OC1=C2CSCC1C2
barrier: 2.99 ± 0.02 eV
reaction energy: 1.81 ± 0.02 eV

reactant: C=C1CSCC=C1O
product: C=CC(O)C(=C)C=S
barrier: 3.30 ± 0.03 eV
reaction energy: 1.07 ± 0.02 eV

* * *

reactant: C=C(C)C(=O)/N=C(\C)N(C)C
product: C=C(N=C=O)N(C)C.C=CC
barrier: 2.91 ± 0.03 eV
reaction energy: 1.19 ± 0.03 eV

reactant: C=C(C)C(=O)/N=C(\C)N(C)C
product: C=C(C)C1=NC(N(C)C)CO1
barrier: 3.84 ± 0.03 eV
reaction energy: 0.53 ± 0.03 eV

* * *

reactant: C=CC(S)CO.CN1CPC1
product: CN1CP(CCC(S)CO)C1
barrier: 1.84 ± 0.03 eV
reaction energy: -1.17 ± 0.03 eV

reactant: C=CC(S)CO.CN1CPC1
product: C[C@H]([C@H](S)CO)P1CN(C)C1
barrier: 2.84 ± 0.03 eV
reaction energy: -1.17 ± 0.03 eV